Isomers by computed energy, kcal/mol (electronic energies, gas phase; best shapes found; ±0.5 kcal/mol)

OC1CCSC1 < CSCCC=O < CSC/C=C\O < CSC/C=C/O < C=COCSC
0, 10, 15, 18, 27

CC(C=O)[N+](=O)[O-] < C/C(C=O)=[N+](\[O-])O < C/C=[N+](\[O-])OC=O < C/C=[N+](/[O-])OC=O
0, 2, 7, 9

CCC(=O)OC(F)(F)F < CC(C=O)OC(F)(F)F < C/C(=C\O)OC(F)(F)F
0, 18, 27

C=CC1=C(C)CSC1 < C=CC1(C)CSC1=C < C#CC(C)(C=C)CS
0, 20, 39